Isomers by computed energy, kcal/mol (gas phase, no zero-point energy; best shapes found; ±0.4 kcal/mol)

C[Si](Cl)(CCO)OPO  0.0
C[Si@H](OPO)[C@H](Cl)CO  40.1
C[SiH](OP[O-])[Cl+]CCO  78.2

CCO/C(C)=C(\C)C=O  0.0
C=C(OCC)C(C)C=O  2.9
C/C=C(\CC=O)OCC  4.6
C=C(OCC)/C(C)=C/O  7.7
CCO[C@H]1C[C@]1(C)C=O  11.8